Calculated reactions, lowest barriers found (gas phase, no zero-point energy; reactants and products apart; machine-learned potential)

**N[C@@H]1[C@@H](O)C[C@]1(P)S**

| product | barrier (kcal/mol) | reaction energy (kcal/mol) |
|---|---|---|
| NC1C(O)CC12[PH3]S2 | 39.5 ± 0.6 | 25.7 ± 0.6 |
| N[C@H]1C(=P)C[C@@H]1O.S | 61.2 ± 0.6 | 21.5 ± 0.6 |
| C[C@H](O)[C@@H](N)C(P)=S | 70.3 ± 0.6 | -8.5 ± 0.6 |
| NCC(P)(S)CC=O | 78.1 ± 0.6 | -6.5 ± 0.6 |
| C[C@](P)(S)[C@H](N)C=O | 78.2 ± 0.6 | -9.1 ± 0.6 |
| N=C[C@@H](O)C[C@H](P)S | 86.0 ± 0.6 | -3.3 ± 0.6 |

**CC(C)OC(C)(O)C(C)C**

| product | barrier (kcal/mol) | reaction energy (kcal/mol) |
|---|---|---|
| CC(=O)C(C)C.CC(C)O | 43.5 ± 0.4 | 9.2 ± 0.4 |
| C=C(OC(C)C)C(C)C.O | 67.6 ± 0.4 | 16.7 ± 0.4 |
| C.CC(C)OC(=O)C(C)C | 76.2 ± 0.4 | -6.6 ± 0.4 |

**C[C@@H]1COC[C@@]1(C)Cl**

| product | barrier (kcal/mol) | reaction energy (kcal/mol) |
|---|---|---|
| C=C1COCC1C.Cl | 50.7 ± 0.6 | 21.0 ± 0.6 |
| CC1=C(C)COC1.Cl | 51.2 ± 0.6 | 16.0 ± 0.6 |
| CC1=COCC1C.Cl | 52.0 ± 0.6 | 15.6 ± 0.6 |
| C[C@H]1[C@H](C)CO[C@H]1Cl | 58.6 ± 0.6 | -3.9 ± 0.6 |
| CC1(C)COCC1Cl | 65.3 ± 0.6 | 1.3 ± 0.6 |
| C=C(CCl)C(C)CO | 78.1 ± 0.6 | 11.2 ± 0.6 |
| C=C(C)C(C)(Cl)CO | 85.1 ± 0.6 | 7.7 ± 0.6 |
| CC(C=O)C(C)(C)Cl | 85.7 ± 2.1 | -3.0 ± 0.6 |

**C[BH2-][SH+]CC#N**

| product | barrier (kcal/mol) | reaction energy (kcal/mol) |
|---|---|---|
| CBSCC#N.[H][H] | 18.5 ± 0.4 | -8.7 ± 0.4 |
| BSCC#N.C | 25.2 ± 0.4 | -13.1 ± 0.4 |
| C[BH2-][S+]1CC1=N | 61.0 ± 0.4 | 19.9 ± 0.4 |
| CB/N=C\CS | 69.0 ± 0.4 | -28.6 ± 0.4 |
| N=C1C[BH2-][SH+]C1 | 88.1 ± 0.5 | -8.5 ± 0.4 |

**CC(=O)CC1C=CCC1.[SiH4]**

| product | barrier (kcal/mol) | reaction energy (kcal/mol) |
|---|---|---|
| C[C@@H](C[C@H]1C=CCC1)O[SiH3] | 35.7 ± 0.7 | -37.1 ± 0.7 |
| C[C@@H](C[C@@H]1C=CCC1)O[SiH3] | 36.4 ± 0.7 | -35.3 ± 0.7 |
| CC(=O)C[C@@H]1CC[C@H]([SiH3])C1 | 51.1 ± 0.7 | -27.5 ± 0.7 |
| CC(=O)C[C@@H]1CC[C@@H]([SiH3])C1 | 54.3 ± 0.7 | -27.3 ± 0.7 |

**BrC1C=CCC1.C=CC(=C)OC**

| product | barrier (kcal/mol) | reaction energy (kcal/mol) |
|---|---|---|
| COC1=CC[C@@H]2CC[C@@H](Br)[C@@H]2C1 | 22.9 ± 0.8 | -41.2 ± 0.8 |
| COC1=CC[C@@H]2[C@@H](CC[C@H]2Br)C1 | 23.2 ± 0.8 | -41.3 ± 0.8 |
| C=C[C@@](C)(OC)[C@H]1C=CC[C@@H]1Br | 41.3 ± 0.8 | -16.4 ± 0.8 |
| C=C[C@@](C)(OC)[C@@H]1C=C(Br)CC1 | 41.3 ± 0.9 | -15.5 ± 0.8 |
| C=C[C@@]1(OC)C[C@H]2[C@H](Br)CC[C@H]21 | 70.7 ± 2.2 | -14.4 ± 0.8 |

**NCC1C=CCC1.c1ccoc1**

| product | barrier (kcal/mol) | reaction energy (kcal/mol) |
|---|---|---|
| NC[C@@H]1CC[C@H]2[C@@H]1[C@@H]1C=C[C@H]2O1 | 29.0 ± 0.8 | -13.1 ± 0.8 |
| NC[C@@H]1CC=C[C@@H]1[C@@H]1CC=CO1 | 49.4 ± 0.8 | -8.4 ± 0.8 |

**Br.O=C(O)C1C=CCC1**

| product | barrier (kcal/mol) | reaction energy (kcal/mol) |
|---|---|---|
| OC(O)(Br)C1C=CCC1 | 19.4 ± 0.6 | 2.1 ± 0.7 |